Isomers, calculated energies in kcal/mol (gas phase, no zero-point energy; best shapes found; machine-learned potential)

isomer,energy
FC/C=C1\CC=NN1,0.0
FC[C@H]1N=N[C@H]2C[C@@H]12,13.8 ± 0.6
FC[C@H]1[C@H]2CC=NN12,19.6 ± 0.6
N=N/C=C\C=C/CF,21.3 ± 0.6
[N-]=[N+]=CC/C=C\CF,22.5 ± 0.6

---

isomer,energy
CCC1(N)CCC(=O)N1,0.0
CCC(=O)/N=C(\N)CC,5.5 ± 0.6
CCC(=N)/N=C(\O)CC,12.8 ± 0.6
C/C=C(/N)NC(=O)CC,15.1 ± 0.6

---

isomer,energy
CN[C@]1(C)CSCC[C@@]1(C)N,0.0
CN/C(C)=C/SCCC(C)N,14.0 ± 0.8
CNC(C)CSCCC(C)=N,14.8 ± 0.8

---

isomer,energy
C=C(/C=[NH+]/[O-])OCCl,0.0
C=C(OCl)OCC=N,8.8 ± 0.6
C=C1OCC1NOCl,40.6 ± 0.6

---

isomer,energy
CC1=NOSC1,0.0
C/C(=C/S)N=O,11.2 ± 0.5
C=C1CSON1,17.1 ± 0.4
CC(C=S)N=O,19.4 ± 0.4

---

isomer,energy
C1=C2COCC=C2OC1,0.0
C=C=C(C=C)OCC=O,35.2 ± 0.4
C=C1C2=CCOC1CO2,51.6 ± 0.4
C1O[C@H]2COC3=C2C[C@H]13,54.7 ± 0.4

---

isomer,energy
C#[N+][B-](C)(C)C,0.0
C/N=C/B(C)C,2.7 ± 0.4
C=[B-](C)[N+](=C)C,13.4 ± 0.5

---

isomer,energy
C[C@H]1BO[C@@H](C(=O)S)N1C,0.0
CC1[BH2-]OC(C(=O)S)=[N+]1C,12.2 ± 0.7
CC1=[N+](C)C(C(=O)S)O[BH2-]1,14.6 ± 0.7
CC1BO/C(=C(/O)S)N1C,14.9 ± 0.7
CC1[BH2-]OC(C(O)=S)=[N+]1C,15.2 ± 0.7

---

isomer,energy
C#CCC1=C(C)CCOC1C,0.0
C=C1CCO[C@H](C)[C@@]12CC2=C,4.3 ± 0.5
C#CC/C(=C(\C)C=C)C(C)O,11.5 ± 0.5

---

isomer,energy
O=N/C(=C\CO)CCl,0.0
C=CC(CCl)ON=O,5.4 ± 0.6
O=NOC/C=C/CCl,6.0 ± 0.6